Computed activation energies (electronic energies, gas phase; relative to separate molecules; closed-shell steps only; from a machine-learned potential)

Start: ON1ON(Cl)S[C@@H]2O[C@@H]21

| product | barrier (kJ/mol) |
|---|---|
| O/N=C\OC=S.O=NCl | 21 ± 3 |
| O=NC(O)C=S.O=NCl | 135 ± 3 |

Start: CC1=CNNS1

| product | barrier (kJ/mol) |
|---|---|
| C[C-](C=N)[S+]=N | 121 ± 2 |
| C/C([S-])=C/[NH+]=N | 166 ± 9 |

Start: NN1CC(Cl)C1

| product | barrier (kJ/mol) |
|---|---|
| CC(Cl)CN=N | 187 ± 9 |
| NN1CC1CCl | 223 ± 9 |
| ClC1C=NC1.N | 285 ± 2 |
| NN1CCC1Cl | 294 ± 2 |
| Cl.NN1C=CC1 | 295 ± 2 |

Start: CCCC(NCl)=C(C)C

| product | barrier (kJ/mol) |
|---|---|
| C=C(C)C(=N)CCC.Cl | 103 ± 3 |
| CCC/C(=N\Cl)C(C)C | 207 ± 3 |
| C=C.C=C(NCl)C(C)C | 251 ± 3 |

Start: COC(N)NCF

| product | barrier (kJ/mol) |
|---|---|
| C=NC(N)OC.F | 195 ± 2 |
| CO.N/C=N/CF | 212 ± 2 |
| CO.N=CNCF | 218 ± 2 |
| CO/C=N/CF.N | 222 ± 2 |
| COC=N.NCF | 258 ± 2 |

Start: BCC1=C(C)C(=N)CC1

| product | barrier (kJ/mol) |
|---|---|
| B[C@@]12CCC(=N)[C@]1(C)C2 | 138 ± 3 |
| C[C@@]12B[C@]1(C)C(=N)CC2 | 140 ± 3 |
| CC1=C(N)CCC12BC2 | 407 ± 3 |
| BC/C(=C\C)CCC#N | 426 ± 3 |

Start: C=C=CCCC.CCc1csoso1

| product | barrier (kJ/mol) |
|---|---|
| C=C1C(CCC)[S+]2[CH-]C1(CC)OSO2 | 136 ± 4 |

Start: O=C1CC[BH-]1[PH2]=[O+]CNO

| product | barrier (kJ/mol) |
|---|---|
| O=C1CC[BH2-][PH]1=[O+]CNO | 143 ± 3 |
| O=CCC[BH2-][PH]1=[O+]CNO1 | 161 ± 3 |
| CC[BH-](C#[O+])POCNO | 243 ± 3 |

Start: C[C@@H]1OC2=C[C@@H](CN[C@@H]2Cl)O1

| product | barrier (kJ/mol) |
|---|---|
| CC=O.O=C1C=CCNC1Cl | 42 ± 3 |
| C[C@@H]1OC2=C[C@@H](CN=C2)O1.Cl | 92 ± 3 |

Start: C=CCC(C)(O)[OH2+]

| product | barrier (kJ/mol) |
|---|---|
| C[CH+]CC(C)(O)O | 59 ± 1 |
| C=CCC(C)=[OH+].O | 95 ± 1 |

Start: CNCSO.N#CB1CO1

| product | barrier (kJ/mol) |
|---|---|
| CB(C#N)OCNCSO | 159 ± 3 |

Start: O=C=NCC(F)F.[CH2-][S+](C)C

| product | barrier (kJ/mol) |
|---|---|
| C[S+](C)C/C([O-])=N\CC(F)F | 3 ± 3 |